Calculated reactions (gas phase, electronic energies; relative to separate molecules; closed-shell steps only)

**CCCC(C)(CN)CCl**

| product | barrier (kJ/mol) |
|---|---|
| C=N.CCCC(C)CCl | 428 ± 3 |
| CCC/C(C)=C/N.CCl | 471 ± 3 |


**FC12CC=C1CO2**

| product | barrier (kJ/mol) |
|---|---|
| C=CC1=C(F)OC1 | 116 ± 2 |
| C=C=CCC(=O)F | 126 ± 9 |
| OCC1=CC=C1F | 275 ± 2 |


**CC1(F)COC(=C=O)ON1**

| product | barrier (kJ/mol) |
|---|---|
| CC1=NOC(=C=O)OC1.F | 199 ± 3 |
| C/N=C(/F)COC(=O)C=O | 223 ± 3 |


**CCN(O)C(=O)S**

| product | barrier (kJ/mol) |
|---|---|
| CCN(O)C(O)=S | 122 ± 2 |
| CC[NH+](O)C(=O)[S-] | 137 ± 2 |
| CCNO.O=C=S | 141 ± 2 |
| C=C.O/N=C(/O)S | 241 ± 2 |
| C/C=N/C(=O)S.O | 289 ± 2 |
| C/C=N\C(=O)S.O | 293 ± 2 |
| CCO/C(S)=N/O | 294 ± 2 |


**C=C/C(N=C)=C(/C)C#N**

| product | barrier (kJ/mol) |
|---|---|
| C=C/C(=N/C)C(=C)C#N | 162 ± 3 |
| C=CC1=NCC1(C)C#N | 172 ± 3 |
| C=NC1=CCC2=NC12C | 229 ± 9 |
| C=NC1=CCN=C=C1C | 238 ± 3 |
| C=N/C(=C/C)C(=C)C#N | 310 ± 9 |


**C=NC#CNC.CC1=COSC1**

| product | barrier (kJ/mol) |
|---|---|
| CNC1=C=NC[C@@H]2OSC[C@]12C | 91 ± 4 |


**CO/C(C)=C/CCN**

| product | barrier (kJ/mol) |
|---|---|
| C=CC(C)OC.C=N | 248 ± 2 |
| C=C/C=C(\C)OC.N | 298 ± 2 |
| COC1(C)CCCN1 | 310 ± 3 |
| CC(=O)C(C)CCN | 311 ± 2 |
| CC#CCCN.CO | 334 ± 2 |
| C=C=CCCN.CO | 341 ± 2 |


**[BH3-][S+]=C=NCCCl**

| product | barrier (kJ/mol) |
|---|---|
| BS/C=N/CCCl | 61 ± 2 |